Calculated reactions, lowest barriers found (gas phase, no zero-point energy; reactants and products apart; closed-shell steps only; machine-learned potential, ±0.7 kcal/mol)

reaction, barrier, reaction energy (kcal/mol)
CN(C)C.CSCN=C=S>>CSC/N=C(/S)CN(C)C  75  -4
CN(C)C.CSCN=C=S>>CCSCN=C=S.CNC  93  -4